Isomers, calculated energies in eV (electronic energies, gas phase; best shapes found; machine-learned potential, ±0.02 eV)

isomer,energy
C/C(N)=C(\C)CNP,0.00
C[C@@H](N)[C@]1(C)CN1P,0.67
C=C([NH3+])[C-](C)CNP,2.47